Loss of hydrogen sulfide, calculated (gas phase, no zero-point energy; products apart; closed-shell steps only; from a machine-learned potential)

(reaction energy, barrier; kJ/mol)
O/N=C(\CS)Oc1ccccc1>>C=C(N=O)Oc1ccccc1.S  155 ± 4  240 ± 4
N#CC/C(CS)=N/O>>C=C(CC#N)N=O.S  153 ± 2  227 ± 2
C/C=C1/[C@@H](C)[C@H]1S>>C=CC1=CC1C.S  137 ± 2  294 ± 2
C=CC(S)C(S)S>>C=CC(S)C=S.S  78 ± 2  197 ± 2
NCC(N)(S)CNN>>N/C=C(/N)CNN.S  73 ± 2  190 ± 3
C/C(S)=N/O>>C=C=NO.S  181 ± 2  366 ± 2
C[C@@H](S)[C@H]1C=NC[C@@H]1C>>C/C=C1\C=NCC1C.S  72 ± 3  290 ± 3
C=C(CC)CC(O)S>>C=C(CC)CC=O.S  50 ± 2  201 ± 2
C=CC(S)C(S)S>>C=C/C(S)=C/S.S  51 ± 2  269 ± 9
C[C@@H]1[C@@H](N)C[C@@]1(C)S>>C=C1C[C@H](N)[C@H]1C.S  100 ± 2  291 ± 2
CN/C(=C\N)C(=N)S>>CN/C(C#N)=C\N.S  22 ± 2  204 ± 2
CCOC(O)(S)CF>>CCO/C(O)=C\F.S  113 ± 2  231 ± 2